Reactions found by calculation (gas phase, no zero-point energy; reactants and products apart; closed-shell steps only)

CC[C@H:1]([C@@](C)(O)PN)[CH2:2][Cl:3]>>CC[C:1](C(C)(O)PN)=[CH2:2].[ClH:3]
broken C1–H4, C2–Cl3; formed Cl3–H4
barrier 225 ± 3 kJ/mol, energy change 63 ± 3 kJ/mol

CC[C@@H](CCl)[C@@:1](C)([OH:2])[PH:3]N>>CCC(CCl)/[C:1](C)=[P:3]\N.[OH2:2]
broken C1–O2, P3–H4; formed O2–H4
barrier 238 ± 3 kJ/mol, energy change 32 ± 3 kJ/mol

CC[C@@H](CCl)[C@@:1](PN)([CH3:2])[OH:3]>>CCC(CCl)[C:1](PN)=[CH2:2].[OH2:3]
broken C1–O3, C2–H4; formed O3–H4
barrier 291 ± 3 kJ/mol, energy change 50 ± 3 kJ/mol

CC[C@@H:1]([CH2:2][Cl:3])[C@@:4](C)(O)PN>>CC[C@H:1]([CH2:2][C@@:4](C)(O)PN)[Cl:3]
broken C1–C4, C2–Cl3; formed C1–Cl3, C2–C4
barrier 302 ± 3 kJ/mol, energy change -19 ± 3 kJ/mol

CC[C@@H:1](CCl)[C@:2](C)(PN)[OH:3]>>CC[CH2:1]CCl.C[C:2](PN)=[O:3]
broken C1–C2, O3–H4; formed C1–H4
barrier 362 ± 3 kJ/mol, energy change 32 ± 3 kJ/mol

C(C[OH:2])[OH:1].[N+](#[CH:3])[O-:4]>>C(C[OH:2])[O:1]/[CH:3]=N\[OH:4]
broken O1–H5, O2–H6; formed O1–C3, O2–H5, H6–O4
barrier 98 ± 2 kJ/mol, energy change -113 ± 2 kJ/mol

OCC[OH:1].[O-][N+:3]#[CH:2]>>[O-][N+:3]([O:1]CCO)=[CH2:2]
broken O1–H4; formed O1–N3, H4–C2
barrier 258 ± 2 kJ/mol, energy change 34 ± 2 kJ/mol

OC[CH2:1][OH:2].[O-][N+]#[CH:3]>>[O-][N+]#[C:3][CH2:1]CO.[OH2:2]
broken C1–O2, C3–H4; formed C1–C3, O2–H4
barrier 293 ± 2 kJ/mol, energy change -64 ± 2 kJ/mol

OCO[c:1]1cccc[cH:2]1.[ClH:3]>>OCO[C:1]1([Cl:3])C=CC=C[CH2:2]1
broken Cl3–H4; formed C1–Cl3, C2–H4
barrier 167 ± 3 kJ/mol, energy change 64 ± 3 kJ/mol

OCOc1cc[cH:2][cH:1]c1.[ClH:3]>>OCOC1=C[CH2:1][CH:2]([Cl:3])C=C1
broken Cl3–H4; formed C1–H4, C2–Cl3
barrier 206 ± 3 kJ/mol, energy change 62 ± 3 kJ/mol

OCO[c:1]1cc[cH:2]cc1.[ClH:3]>>OCO[C@@H:1]1C=C[C@@H:2]([Cl:3])C=C1
broken Cl3–H4; formed C1–H4, C2–Cl3
barrier 216 ± 3 kJ/mol, energy change 85 ± 3 kJ/mol

OCOc1ccc[cH:1][cH:2]1.[ClH:3]>>OCOC1=CC=C[CH2:1][CH:2]1[Cl:3]
broken Cl3–H4; formed C1–H4, C2–Cl3
barrier 223 ± 3 kJ/mol, energy change 59 ± 3 kJ/mol

OC[O:1][c:2]1ccccc1.[ClH:3]>>OC[OH:1].c1cc[c:2]([Cl:3])cc1
broken O1–C2, Cl3–H4; formed O1–H4, C2–Cl3
barrier 237 ± 3 kJ/mol, energy change -3 ± 3 kJ/mol

OCO[c:1]1cccc[cH:2]1.[ClH:3]>>OCO[C@H:1]1C=CC=C[C@@H:2]1[Cl:3]
broken Cl3–H4; formed C1–H4, C2–Cl3
barrier 249 ± 3 kJ/mol, energy change 83 ± 3 kJ/mol

C[NH:1]C#C[C:2]1=CCC[S:3]1>>C[N:1]=C=C=[C:2]=CCC[SH:3]
broken N1–H4, C2–S3; formed S3–H4
barrier 285 ± 3 kJ/mol, energy change 105 ± 3 kJ/mol

C[NH:1][C:2]#[C:3]C1=CCCS1>>C[N:1]1[CH:2]=[C:3]1C1=CCCS1
broken N1–H4; formed N1–C3, C2–H4
barrier 296 ± 3 kJ/mol, energy change 138 ± 3 kJ/mol

CN[C:1]#CC1=C[CH2:2]CS1>>CN[CH:1]=C=C1C=[CH:2]CS1
broken C2–H3; formed C1–H3
barrier 331 ± 3 kJ/mol, energy change -27 ± 3 kJ/mol

OCC[CH:1]=[CH2:2].[FH:3]>>OCC[CH:1]([CH3:2])[F:3]
broken F3–H4; formed C1–F3, C2–H4
barrier 161 ± 2 kJ/mol, energy change -71 ± 2 kJ/mol

OCC[CH:1]=[CH2:2].[FH:3]>>OCC[CH2:1][CH2:2][F:3]
broken F3–H4; formed C1–H4, C2–F3
barrier 202 ± 2 kJ/mol, energy change -52 ± 2 kJ/mol

C=CC[CH2:1][OH:2].[FH:3]>>C=CC[CH2:1][F:3].[OH2:2]
broken C1–O2, F3–H4; formed C1–F3, O2–H4
barrier 263 ± 2 kJ/mol, energy change 0 ± 2 kJ/mol

CC(=[S:1])[O:2][CH2:3]Cl>>CC([S:1][CH2:3]Cl)=[O:2]
broken O2–C3; formed S1–C3
barrier 214 ± 2 kJ/mol, energy change -49 ± 2 kJ/mol

C[C:1](=S)[O:2][CH2:3][Cl:4]>>C[C:1](=S)[Cl:4].[O:2]=[CH2:3]
broken C1–O2, C3–Cl4; formed C1–Cl4
barrier 228 ± 2 kJ/mol, energy change 96 ± 2 kJ/mol

S=[C:2]([CH3:1])[O:3][CH2:4][Cl:5]>>S=[C:2]=[CH2:1].[ClH:5].[O:3]=[CH2:4]
broken C1–H6, C2–O3, C4–Cl5; formed Cl5–H6
barrier 249 ± 2 kJ/mol, energy change 193 ± 2 kJ/mol

ClCOC([CH3:1])=[S:2]>>ClCOC(=[CH2:1])[SH:2]
broken C1–H3; formed S2–H3
barrier 268 ± 2 kJ/mol, energy change 76 ± 2 kJ/mol

C[C:1](=[S:2])[O:3][CH2:4]Cl>>C[C:1][SH:2].Cl[CH:4]=[O:3]
broken C1–O3, C4–H5; formed S2–H5
barrier 330 ± 2 kJ/mol, energy change 260 ± 2 kJ/mol

CC[CH2:1][OH:2].CC[OH:3]>>CC[CH2:1][O:3]CC.[OH2:2]
broken C1–O2, O3–H4; formed C1–O3, O2–H4
barrier 304 ± 1 kJ/mol, energy change -22 ± 1 kJ/mol

C[CH2:2][OH:3].OCC[CH3:1]>>C[CH2:2][CH2:1]CCO.[OH2:3]
broken C1–H4, C2–O3; formed C1–C2, H4–O3
barrier 428 ± 8 kJ/mol, energy change -47 ± 1 kJ/mol

C(=[CH2:3])[OH:4].OCc1ccn[cH:1][cH:2]1>>OCC1=CC=N[CH:1]([CH2:3]C=[O:4])[CH2:2]1
broken O4–H5; formed C1–C3, C2–H5
barrier 171 ± 3 kJ/mol, energy change -15 ± 3 kJ/mol

O[CH2:1]c1ccnc[cH:2]1.O[CH:4]=[CH2:3]>>O/[CH:1]=C1\C=CN=C[C@@H:2]1[C@@H:4](O)[CH3:3]
broken C1–H5; formed C2–C4, H5–C3
barrier 184 ± 3 kJ/mol, energy change 5 ± 3 kJ/mol

C(=[CH2:1])[OH:2].OCc1ccncc1>>C([CH3:1])=[O:2].OCc1ccncc1
broken O2–H3; formed C1–H3
barrier 199 ± 3 kJ/mol, energy change -39 ± 3 kJ/mol

C=[CH:3]O.OCc1c[cH:2]nc[cH:1]1>>C=[C:3](O)[CH:2]1C=C(CO)[CH2:1]C=N1
broken C3–H4; formed C1–H4, C2–C3
barrier 228 ± 3 kJ/mol, energy change 14 ± 3 kJ/mol

OC=[CH2:3].OCc1c[cH:1]nc[cH:2]1>>O/C=[CH:3]/[CH:1]1C=C(CO)[CH2:2]C=N1
broken C3–H4; formed C1–C3, C2–H4
barrier 229 ± 3 kJ/mol, energy change 38 ± 3 kJ/mol

C(=[CH2:3])[OH:4].OCc1cc[n:2][cH:1]c1>>OCC1=C[CH2:1][N:2]([CH2:3]C=[O:4])C=C1
broken O4–H5; formed C1–H5, N2–C3
barrier 245 ± 3 kJ/mol, energy change 34 ± 3 kJ/mol